Calculated reactions, lowest barriers found (gas phase, electronic energies; reactants and products apart; closed-shell steps only; from a machine-learned potential)

product, reaction energy, barrier (eV)

**C=C(C)/N=C/N**
CC1=NC(N)C1	0.49 ± 0.02	1.62 ± 0.02
C=C(C)NC=N	0.04 ± 0.02	2.02 ± 0.02
C=C(C)N=C=N.[H][H]	1.45 ± 0.02	4.21 ± 0.02


**CC(N)N(C)C(=N)CO**
C/N=C(\N)CO.CC=N	0.55 ± 0.03	1.88 ± 0.03
CC=N.CNC(=N)CO	0.62 ± 0.03	2.73 ± 0.03
CNC(C)N.N#CCO	0.71 ± 0.03	2.87 ± 0.03
CC(N)[NH+](C)/C([NH-])=C\O	1.86 ± 0.03	3.44 ± 0.03
C=O.CC(N)N(C)C=N	0.86 ± 0.03	4.11 ± 0.03
C.CN(C=N)C(=N)CO	0.27 ± 0.03	4.33 ± 0.09


**CSC[C@@]1(Cl)C(O)=CC[C@H]1C**
CSCC1=C(O)C=CC1C.Cl	0.61 ± 0.03	1.63 ± 0.03


**CC1CCC(F)=C1F**
C.FC1=CCC=C1F	0.77 ± 0.02	3.52 ± 0.03
C[C@@]12CC[C@]1(F)[C@@H]2F	1.14 ± 0.03	3.57 ± 0.09
F[C@@H]1CC[C@H]2C[C@]21F	0.21 ± 0.02	3.75 ± 0.09
C[C@@H]1C[C@H]2[C@@H](F)[C@@]12F	1.20 ± 0.02	3.80 ± 0.02
CC1CC=C=C1F.F	2.93 ± 0.02	4.92 ± 0.02
CC1=C=C(F)CC1.F	2.68 ± 0.02	4.96 ± 0.02


**ONC(=S)Cl**
O/N=C(/S)Cl	0.17 ± 0.02	1.66 ± 0.02
Cl.ON=C=S	0.78 ± 0.02	1.74 ± 0.02
OC1(Cl)NS1	-0.30 ± 0.02	2.69 ± 0.09
OC(=S)NCl	-0.74 ± 0.02	2.72 ± 0.02


**N#C/C(Br)=C\O.N=C=CCC=O**
N#CC(Br)(C=O)/C(N)=C\CC=O	-1.24 ± 0.04	0.88 ± 0.04
O=CC/C=C1\N=C=C(Br)C(O)N1	0.62 ± 0.04	1.88 ± 0.04


**CC/N=C(/OC)N(C)N**
C=N/C(=N\CC)OC.N	-0.37 ± 0.03	3.01 ± 0.03


**N#C[C]NC#N**
N#C/C=N\C#N	-1.62 ± 0.02	2.10 ± 0.02
C#N.N#CC#N	-1.46 ± 0.02	2.12 ± 0.02